Lowest calculated barriers found (gas phase, no zero-point energy; reactants and products apart; closed-shell steps only; from a machine-learned potential)

product, barrier, reaction energy (kcal/mol)

From CC(C)=C1SCCC1S
CC(C)[C@]12SCC[C@H]1S2	42.5 ± 0.6	-2.4 ± 0.7
CC(C)=C1C=CCS1.S	62.4 ± 2.1	+16.5 ± 0.6  (loss of hydrogen sulfide)
C=CC(S)C(=S)C(C)C	82.8 ± 0.7	+20.7 ± 0.6
CCSC(C=S)=C(C)C	84.3 ± 2.1	+18.3 ± 0.6

---

From CC1=NOSC1
C/C(=C/S)N=O	64.6 ± 0.4	+11.2 ± 0.5
CC(C=S)N=O	66.5 ± 2.1	+19.4 ± 0.4
C=C1CSON1	74.5 ± 0.5	+17.1 ± 0.4  ([1,3] hydrogen shift)

---

From C/C=C\COP(=O)(O)O
C=CC(C)OP(=O)(O)O	34.8 ± 0.6	-1.9 ± 0.6  ([3,3] sigmatropic shift)
C/C=C\C[OH+]P(=O)([O-])O	41.8 ± 0.6	+26.9 ± 0.6  ([1,3] hydrogen shift)
C=CC=C.O=P(O)(O)O	50.6 ± 0.6	+10.6 ± 0.6  (loss of butadiene)
CCC1COP(=O)(O)O1	52.1 ± 0.7	-8.4 ± 0.6
CC1CCOP(=O)(O)O1	58.4 ± 0.7	-12.7 ± 0.6

---

From C=C(F)C1=NC1.CN=C=C(F)Cl
C=C(F)C1=[N+](/C([N-]C)=C(/F)Cl)C1	15.8 ± 0.9	+8.7 ± 2.2  (addition)

---

From O=C=C(Cl)C1(O)CN1
O=C1NCC(O)=C1Cl	17.8 ± 0.6	-56.5 ± 0.6  ([1,3] shift of a group)
O=C1O[C@]2(CN2)[C@H]1Cl	63.2 ± 0.6	-15.5 ± 0.6

---

From C/C=C(\CO)OC1CN1
C1=NC1.CCC(=O)CO	45.5 ± 0.7	+11.4 ± 0.6
C=CNC(C)C(=O)CO	60.7 ± 0.6	-28.7 ± 0.6
C/C=C(/O)CO.C1=NC1	66.8 ± 0.6	+25.1 ± 0.6
C1=CN1.CCC(=O)CO	68.0 ± 0.6	+44.8 ± 0.6
CC=C=CO.OC1CN1	87.5 ± 0.6	+29.4 ± 0.6

---

From NC(CS)/C(F)=C(\F)C(F)=S
C=S.N/C=C(\F)C(F)C(F)=S	46.1 ± 0.8	+23.8 ± 0.8
N/C(CS)=C(F)/C(F)=C(/F)S	48.1 ± 0.8	+1.8 ± 0.8  ([1,5] hydrogen shift)
N[C@H]1[C@H](S)[C@@]1(F)/C(F)=C(\F)S	80.7 ± 0.8	+18.9 ± 0.8

---

From N#C/C=C(\Cl)C(N)P
N.N#C/C=C(\Cl)C=P	46.5 ± 0.6	+11.4 ± 0.6  (loss of ammonia)
N#CC[C@]1(Cl)P[C@@H]1N	60.7 ± 2.1	-1.4 ± 0.6
N#C/C=C\Cl.NC=P	81.5 ± 0.6	+18.7 ± 0.6